Calculated relative energies of isomers, eV (gas phase, no zero-point energy; best shapes found; ±0.02 eV)

| isomer | energy |
|---|---|
| CSC(C)(C)C(=S)Cl | 0.00 |
| CSC1(Cl)SC1(C)C | 0.01 |
| C=C(C)C(S)(Cl)SC | 0.30 |

| isomer | energy |
|---|---|
| CC1(C)NC(=O)C=CO1 | 0.00 |
| CC(C)=NC(=O)CC=O | 0.55 |
| CC(C)=NC(=O)/C=C/O | 0.72 |
| CC(C)=N/C(O)=C\C=O | 0.92 |
| C=C(C)/N=C(\O)CC=O | 0.94 |

| isomer | energy |
|---|---|
| CC1C=CCC=C=N1 | 0.00 |
| C=C=NC(C=C)C=C | 0.25 |
| C=C=CC(C)N=C=C | 0.58 |
| C#CN1[C@H](C)[C@H]1C=C | 1.18 |

| isomer | energy |
|---|---|
| C#CC/C=C(\N)[O-] | 0.00 |
| [CH-]=C1CC=C([O-])[NH2+]1 | 1.06 |
| [O-]C1=CC[C-]=C[NH2+]1 | 1.25 |

| isomer | energy |
|---|---|
| CSC1(Cl)CONC1=N | 0.00 |
| CSC(Cl)(C#N)CON | 0.31 |
| NOCC1(Cl)[C]NCS1 | 1.58 |

| isomer | energy |
|---|---|
| C[C@H]1SCC[C@]1(C)F | 0.00 |
| CC(C=S)C(C)(C)F | 0.73 |
| CCC(C)(F)CC=S | 0.75 |
| C[C@H]1[C@H](S)C[C@]1(C)F | 0.82 |

| isomer | energy |
|---|---|
| O=C1CCNN1 | 0.00 |
| OC1=NNCC1 | 0.31 |
| OC1=CCNN1 | 1.04 |
| N=NCCC=O | 1.11 |

| isomer | energy |
|---|---|
| C#C/C(Cl)=C\C(C)=C(/C)CS | 0.00 |
| CC1=CC(Cl)=C=CC1(C)CS | 0.27 |
| C[C@H]1C=C(Cl)C#C[C@@]1(C)CS | 1.05 |

| isomer | energy |
|---|---|
| NC/C(C=O)=C1\CCN1 | 0.00 |
| NC/C(=C/O)C1=NCC1 | 0.10 |
| OC1NC/C1=C1\CCN1 | 1.07 |
| NC/C(=C/O)[C@]12C[C@H]1N2 | 1.97 |

| isomer | energy |
|---|---|
| CC/C(CF)=N\C | 0.00 |
| CC/C(=C\F)NC | 0.18 |
| CNC1(CF)CC1 | 0.55 |